Isomers by computed energy, eV (gas phase, electronic energies; best shapes found; ±0.03 eV)

isomer,energy
C=C(C#CC)C(=C)CCCl,0.00
CC#CC1=C(CCCl)CC1,0.22
CC=C=C1CC/C1=C/CCl,0.34
CC=C=C1CC[C@@]12C[C@H]2Cl,0.79